Calculated reactions, lowest barriers found (gas phase, no zero-point energy; products apart; closed-shell steps only; machine-learned potential, ±2 kJ/mol)

{"reactant": "CC(=O)CC(=O)NO", "reactions_kj_mol": [{"product": "CC1(O)CC(=O)NO1", "barrier": 172, "reaction_energy": -4}, {"product": "CC(=O)C/C(O)=N/O", "barrier": 210, "reaction_energy": 15}, {"product": "CC(=O)/C=C(/O)NO", "barrier": 241, "reaction_energy": 60, "type": "[1,3] hydrogen shift"}, {"product": "C=C(O)NO.C=C=O", "barrier": 266, "reaction_energy": 217, "type": "loss of ketene"}, {"product": "C=C(O)CC(=O)NO", "barrier": 294, "reaction_energy": 46, "type": "[1,3] hydrogen shift"}]}